Computed activation energies (gas phase, electronic energies; relative to separate molecules; closed-shell steps only)

From CCC(CC)C(C)CBr

| product | barrier (kcal/mol) | kind |
|---|---|---|
| Br.C=C(C)C(CC)CC | 53.4 ± 0.7 | loss of hydrogen bromide |
| CCC(CC)CC(C)Br | 67.9 ± 0.7 |  |
| Br.CCC1(CC)CC1C | 84.0 ± 2.1 | loss of hydrogen bromide |

* * *

From CC/C(NS)=C(\C)O

| product | barrier (kcal/mol) | kind |
|---|---|---|
| CCC(=N)C(C)=O.S | 29.7 ± 0.6 | loss of hydrogen sulfide |
| C.CCC(=C=O)NS | 94.7 ± 0.6 | loss of methane |

* * *

From CCNC(F)Cl

| product | barrier (kcal/mol) | kind |
|---|---|---|
| CC/N=C\F.Cl | 25.2 ± 0.4 | loss of hydrogen chloride |
| CC/N=C/F.Cl | 31.3 ± 0.4 | loss of hydrogen chloride |
| CC/N=C\Cl.F | 43.2 ± 0.5 | loss of hydrogen fluoride |
| CC/N=C/Cl.F | 52.0 ± 0.4 | loss of hydrogen fluoride |
| C=C.NC(F)Cl | 80.8 ± 0.4 | loss of ethylene |
| FCNCCCl | 94.3 ± 0.5 |  |

* * *

From C=C(O)/C=N/CCl

| product | barrier (kcal/mol) | kind |
|---|---|---|
| C=C([O-])/C=[NH+]/CCl | 22.6 ± 0.5 | [1,4] hydrogen shift |
| C=NC(Cl)C(=C)O | 52.7 ± 0.5 | [1,3] shift of a group |
| OC1=CN(CCl)C1 | 55.4 ± 0.5 | ring closure (ring of 4) |
| CC(=O)/C=N/CCl | 70.0 ± 0.5 | [1,3] hydrogen shift |
| C/C(O)=C\N=C\Cl | 78.6 ± 0.5 | [1,5] hydrogen shift |

* * *

From CC(=C=S)/C(C)=C(/C)Br

| product | barrier (kcal/mol) | kind |
|---|---|---|
| CC1=C(C)C(C)(Br)C1=S | 27.6 ± 0.6 | ring closure (ring of 4) |
| C=C(Br)C1(C)C(C)=C1S | 46.8 ± 0.6 |  |
| C/C(=C1/CC1=S)C(C)Br | 64.7 ± 2.1 |  |
| Br.C=C=C(C)C(C)=C=S | 66.2 ± 0.6 | loss of hydrogen bromide |

* * *

From CCSC(O)S

| product | barrier (kcal/mol) | kind |
|---|---|---|
| CCS.OC=S | 35.0 ± 0.4 |  |
| CCSC=S.O | 39.0 ± 0.4 | loss of water |
| CCSC=O.S | 39.3 ± 0.4 | loss of hydrogen sulfide |
| CCS.O=CS | 46.2 ± 0.4 |  |

* * *

From C=C(S)C1CN1.CCSCNN

| product | barrier (kcal/mol) | kind |
|---|---|---|
| CCSCNNC[C@H](S)[C@H]1CN1 | 50.7 ± 0.9 | addition |

* * *

From CC(C)(F)OC#CCO

| product | barrier (kcal/mol) | kind |
|---|---|---|
| C=C(C)F.O=C=CCO | 36.7 ± 0.6 |  |
| C=C(C)F.OC#CCO | 57.7 ± 0.7 |  |
| C=C=C(O)OC(C)(C)F | 59.8 ± 0.6 | [1,3] shift of a group |
| C=C(C)OC#CCO.F | 61.3 ± 0.6 | loss of hydrogen fluoride |
| C#COC(C)(C)F.C=O | 76.4 ± 0.7 | loss of formaldehyde |

* * *

From O=C=C(Cl)[C@]12C[C@H]1S2

| product | barrier (kcal/mol) | kind |
|---|---|---|
| C=C(C=S)C(Cl)=C=O | 23.3 ± 2.1 |  |
| C=CC(=S)C(Cl)=C=O | 31.9 ± 0.6 |  |

* * *

From CC(C)C(C=[N+](C)C)[N+](=O)[O-]

| product | barrier (kcal/mol) | kind |
|---|---|---|
| C=CC.CN(C)/C=C/[N+](=O)O | 49.8 ± 0.8 | loss of propene |

* * *

From C=NC=C(N(C)C)N(C)C

| product | barrier (kcal/mol) | kind |
|---|---|---|
| CN(C)C1(N(C)C)C=NC1 | 40.7 ± 0.7 | ring closure (ring of 4) |
| CC/N=C\C(=N/C)N(C)C | 75.1 ± 0.8 | [1,5] shift of a group |
| C=NC(C)/C(=N/C)N(C)C | 78.8 ± 0.7 | [1,3] shift of a group |

* * *

From C=C(Br)SC.O=C1OSC2=C1N2

| product | barrier (kcal/mol) | kind |
|---|---|---|
| CS[C@](C)(Br)[C@@]12N=C1C(=O)OS2 | 10.4 ± 0.9 | addition |